Calculated relative energies of isomers, kcal/mol (electronic energies, gas phase; best shapes found; machine-learned potential, ±0.7 kcal/mol)

CC(C#N)C(=O)C(F)=C=O < CC(=C=N)C(=O)C(F)=C=O < CC1=C=NC(=O)C(F)C1=O < CC1=C=NC(O)=C(F)C1=O < C=C1C(=O)[C@@H](F)[C@]2(O)N=C12
0.0, 17.8, 19.1, 25.1, 46.9